Calculated relative energies of isomers, kcal/mol (gas phase, no zero-point energy; best shapes found; from a machine-learned potential, ±0.5 kcal/mol)

CS[SiH2]SC(C)=S < CSC(=S)C[SiH2]S < CS[SiH2]CC(=S)S < CS[SiH2]C=C(S)S
0.0, 8.9, 15.5, 23.5

CCC(=O)COP(C)Br < C=C(COP(C)Br)OC < C[OH+][C-]1CCP(Br)OC1
0.0, 20.4, 85.3